Calculated barriers (gas phase, electronic energies; relative to separate molecules; ±0.8 kcal/mol)

reaction, barrier (kcal/mol)
CC#CPO.Cl/C=C\CCl>>CC(=C=PO)C(Cl)CCCl  26
CC#CPO.Cl/C=C\CCl>>CC(=C=PO)C(CCl)CCl  30
CC#CPO.Cl/C=C\CCl>>C/C=C(\PO)C(Cl)/C=C/Cl  36